Isomers by computed energy, kJ/mol (electronic energies, gas phase; best shapes found; machine-learned potential, ±1.5 kJ/mol)

C=C(C)CC(=C)C(C)=O < C=C(C=O)C/C(C)=C/C < C=C1COC(C)C(=C)C1 < C=CC(=C)CC(=C)CO
0, 19, 37, 79